Calculated reactions, lowest barriers found (gas phase, no zero-point energy; reactants and products apart; closed-shell steps only)

product, barrier, reaction energy (kcal/mol)

C#CC(OC)C(=O)Br
C=C=CC(=O)Br.C=O	46.2 ± 0.6	+0.8 ± 0.6
Br.C#CC(=C=O)OC	48.8 ± 0.6	+33.3 ± 0.6
C#CC(Br)(C=O)OC	59.0 ± 0.6	+6.7 ± 0.6
C#C/C=C(/O)Br.C=O	61.4 ± 0.6	+19.4 ± 0.6
COc1ccoc1Br	66.3 ± 0.6	-22.1 ± 0.6
COC1=C=COC1Br	68.2 ± 0.6	+26.0 ± 0.6
COC=C=CC(=O)Br	71.4 ± 0.6	-9.8 ± 0.6

O=C1C2=CC=CC1CN2
O=C=C1C=CC=CCN1	33.6 ± 0.7	-24.9 ± 0.6
O=C1[C@H]2C=C[C@H]3[C@@H]1N3C2	60.6 ± 2.2	-36.3 ± 0.7
O=C1[C@]23CC=C[C@@]12NC3	74.3 ± 0.7	+12.9 ± 0.6
O=C1[C@H]2CC=C[C@@]13N[C@@H]23	75.5 ± 2.1	+17.6 ± 0.6
O=CC12C=CC=C1CN2	92.3 ± 2.1	-2.5 ± 0.6

OC1SCCN1F
O=CN(F)CCS	38.9 ± 0.5	+2.7 ± 0.5
F.OC1N=CCS1	43.1 ± 0.5	-35.0 ± 0.5
O=CSCCNF	46.2 ± 0.5	+4.7 ± 0.5
F.OC1=NCCS1	49.3 ± 0.5	-46.9 ± 0.5
O[C@H]1N[C@@H](F)CS1	52.2 ± 0.6	-50.3 ± 0.5
ON1CCSC1F	58.5 ± 0.5	-9.3 ± 0.5

C=C(C)C(S)S.C=C1NC1CBr
C=C(C)[C@H](S)SC[C-]1[NH2+][C@@H]1CBr	30.3 ± 0.8	+15.7 ± 0.8
CC(C)(CC1=NC1CBr)C(S)S	31.7 ± 0.8	-31.2 ± 0.8
C[C@H](CCC1=N[C@@H]1CBr)C(S)S	32.2 ± 0.8	-29.1 ± 0.8

C=C(O)C(O)(O)C(=C)F
C=C(O)C(=O)C(=C)F.O	42.1 ± 0.6	+3.1 ± 0.6
C=C(F)[C@]1(O)O[C@@]1(C)O	43.3 ± 0.6	+3.6 ± 0.6
C=C=O.CC(F)=C(O)O	46.0 ± 0.7	+14.8 ± 0.6
C=C(O)[C@]1(O)O[C@]1(C)F	60.0 ± 0.6	-0.1 ± 0.6
OC1(O)[C@@]2(F)CC[C@@]12O	60.8 ± 0.6	+18.4 ± 0.6
C=C(F)C(O)(O)C(C)=O	60.9 ± 0.7	-13.4 ± 0.6
O=C1CCC(F)C1(O)O	67.1 ± 2.1	-28.9 ± 0.6
C#CO.CC(F)=C(O)O	79.3 ± 0.6	+48.4 ± 0.6

O=C1O[C@H](F)C[C@H]1F
O=CCC(F)C(=O)F	51.6 ± 0.6	+9.7 ± 0.6
F.O=C1OC=CC1F	62.8 ± 0.6	+21.1 ± 0.6
F.O=C1C=CC(F)O1	64.5 ± 0.6	+8.7 ± 0.6
O=CC(F)CC(=O)F	74.7 ± 0.6	+6.4 ± 0.6
O=C=C(F)CC(O)F	83.5 ± 0.6	+38.9 ± 0.6
OC1=C(F)CC(F)O1	90.1 ± 0.6	+27.2 ± 0.6

CC[C@@H]1C[C@@]2(CCO2)C1
C=C1CC(CC)C1.C=O	64.0 ± 0.4	+15.9 ± 0.4
CCC1C=C(CCO)C1	66.4 ± 0.4	-3.1 ± 0.4

CC(C)(Br)CF.CN=C=C=NC
C/N=C(/[C]NC)C(F)C(C)(C)Br	43.9 ± 0.9	-17.3 ± 0.8

C=C(C)C(N)(N)C(O)Cl
C=C(C)C(N)(N)C=O.Cl	38.7 ± 0.6	+15.9 ± 0.6
C=C(C)C(=N)C(O)Cl.N	52.9 ± 0.6	+14.0 ± 0.6
CC1(C)NC1(N)C=O.Cl	62.2 ± 0.7	+20.6 ± 0.6
C[C@H]1CO[C@@H](Cl)C1(N)N	79.7 ± 0.6	-4.1 ± 0.6
CC1(C)N[C@]1(N)[C@H](O)Cl	80.4 ± 0.6	+9.1 ± 0.6

C1CC2NC2=N1.C=NOC(=O)F
C=NO[C@]([O-])(F)[N+]1=C2N[C@H]2CC1	-0.9 ± 0.8	-1.4 ± 0.8

C=C(N)C(=O)S.O=C=C(O)C=O
C=C(N)C(=S)O/C(O)=C(/O)C=O	8.5 ± 0.9	-15.2 ± 0.8
NC1(C(=O)S)CC(=O)C(O)=CO1	16.5 ± 0.9	-37.3 ± 0.8
C=C(N)C(=O)SC(=O)/C(O)=C/O	18.6 ± 0.8	-28.8 ± 0.8
CC(N)(C(=O)S)C(=O)C(=O)C=O	20.2 ± 0.9	-27.5 ± 0.9
C=C(N/C(O)=C(/O)C=O)C(=O)S	22.6 ± 0.8	-22.1 ± 0.8

OC#CCSCCO
C=C=CO.OCC=S	42.0 ± 0.6	+16.0 ± 0.6
O=C=CCSCCO	65.0 ± 0.6	-27.8 ± 0.6
C=CSCC#CO.O	72.7 ± 0.6	+15.4 ± 0.6
C=O.CSCC#CO	105.3 ± 0.6	+22.0 ± 0.6